Lowest calculated barriers found (gas phase, no zero-point energy; products apart; from a machine-learned potential, ±0.6 kcal/mol)

C[C@H]1N[C@@H](C)O[C@]1(F)Cl

| product | reaction energy (kcal/mol) | barrier (kcal/mol) | kind |
|---|---|---|---|
| C=CN[C@H](C)[C@@](O)(F)Cl | 13.8 | 45.7 |  |
| C=C[C@@](F)(Cl)O[C@H](C)N | 16.0 | 78.4 |  |
| C=CO[C@](F)(Cl)[C@@H](C)N | 22.6 | 79.4 |  |
| C/C=[NH+]/[C-](C)C(O)(F)Cl | 35.9 | 80.9 |  |
| C/C(NC(C)O)=C(/F)Cl | 23.4 | 98.8 |  |

CC(C)N/C(N)=C\Cl

| product | reaction energy (kcal/mol) | barrier (kcal/mol) | kind |
|---|---|---|---|
| CC(C)NC(=N)CCl | -9.1 | 49.5 | [1,3] hydrogen shift |
| CC(C)[NH2+]/C([NH-])=C\Cl | 35.4 | 52.4 | [1,3] hydrogen shift |
| C=CC.N=C(N)CCl | 12.6 | 52.8 | loss of propene |

C[C@]12CC[C@H](CO1)C(F)=N2

| product | reaction energy (kcal/mol) | barrier (kcal/mol) | kind |
|---|---|---|---|
| C=O.CC1=NC(F)=CCC1 | 32.3 | 43.7 | retro-[4+2] cycloaddition |
| C=C.CC1=NC(F)=CCO1 | 38.0 | 58.6 | retro-[4+2] cycloaddition |
| CC1=N[C@H](F)[C@@H](C=O)CC1 | 3.5 | 69.0 |  |
| C=C1CCC(C(=N)F)CO1 | 14.9 | 73.5 |  |
| CC1=CCC(C(=N)F)CO1 | 6.7 | 79.9 |  |

C1O[C@H]2O[C@@H]1CS2

| product | reaction energy (kcal/mol) | barrier (kcal/mol) | kind |
|---|---|---|---|
| O=COCC1CS1 | -4.2 | 53.8 |  |
| O=COC/C=C\S | -0.5 | 54.5 |  |
| O=CCCSC=O | -7.3 | 76.0 |  |
| O=CC1C[SH+][CH-]O1 | 64.1 | 86.0 |  |
| S=COC1COC1 | 32.2 | 94.5 |  |